Computed reactions, easiest found (gas phase, no zero-point energy; reactants and products apart; closed-shell steps only)

{
 "reactant": "FC1=C(S)C1",
 "reactions_kcal_mol": [
  {
   "product": "C=C(F)[C]S",
   "reaction_energy": 1.5,
   "barrier": 15.3,
   "error": 0.4,
   "type": "ring opening"
  },
  {
   "product": "C=C(F)C=S",
   "reaction_energy": -40.6,
   "barrier": 46.6,
   "error": 0.4
  },
  {
   "product": "FC1=CC1=S.[H][H]",
   "reaction_energy": 22.6,
   "barrier": 60.2,
   "error": 0.4,
   "type": "loss of hydrogen"
  },
  {
   "product": "C=C=C=S.F",
   "reaction_energy": -14.0,
   "barrier": 64.0,
   "error": 0.4,
   "type": "loss of hydrogen fluoride"
  }
 ]
}

{
 "reactant": "C=C(CCC)C(C)=O",
 "reactions_kcal_mol": [
  {
   "product": "CCCC1=C(C)OC1",
   "reaction_energy": 27.1,
   "barrier": 55.9,
   "error": 0.3,
   "type": "ring closure (ring of 4)"
  },
  {
   "product": "C=C(O)C(=C)CCC",
   "reaction_energy": 11.7,
   "barrier": 68.0,
   "error": 0.3,
   "type": "[1,3] hydrogen shift"
  },
  {
   "product": "CCCC1(C)CC1=O",
   "reaction_energy": 25.4,
   "barrier": 73.8,
   "error": 0.3
  },
  {
   "product": "CC(O)=C1CCCC1",
   "reaction_energy": -3.6,
   "barrier": 80.8,
   "error": 0.4
  },
  {
   "product": "CC(=O)C1CCCC1",
   "reaction_energy": -12.4,
   "barrier": 97.4,
   "error": 0.3
  }
 ]
}

{
 "reactant": "OP(C(F)=S)C1=CCC1",
 "reactions_kcal_mol": [
  {
   "product": "C=CC(=C)P(O)C(F)=S",
   "reaction_energy": -8.2,
   "barrier": 36.3,
   "error": 0.6,
   "type": "ring opening"
  },
  {
   "product": "OP1[C@@](F)(S)[C@@]12C=CC2",
   "reaction_energy": 12.9,
   "barrier": 49.5,
   "error": 0.7
  },
  {
   "product": "[O-][P+](C(F)=S)=C1CCC1",
   "reaction_energy": 11.5,
   "barrier": 49.9,
   "error": 0.6,
   "type": "[1,4] hydrogen shift"
  },
  {
   "product": "FC1(S)OP1C1=CCC1",
   "reaction_energy": 19.5,
   "barrier": 51.9,
   "error": 0.7
  },
  {
   "product": "FC=S.O/P=C1\\C=CC1",
   "reaction_energy": 28.7,
   "barrier": 68.8,
   "error": 0.6
  }
 ]
}

{
 "reactant": "CC(S)(Cl)C=N",
 "reactions_kcal_mol": [
  {
   "product": "CC(=S)C=N.Cl",
   "reaction_energy": 10.8,
   "barrier": 39.6,
   "error": 0.4,
   "type": "loss of hydrogen chloride"
  },
  {
   "product": "C=C(S)C=N.Cl",
   "reaction_energy": 15.1,
   "barrier": 48.6,
   "error": 0.4,
   "type": "loss of hydrogen chloride"
  },
  {
   "product": "C[C@@]1(S)N[C@@H]1Cl",
   "reaction_energy": 14.6,
   "barrier": 55.3,
   "error": 0.4
  },
  {
   "product": "CC1(S)C=N1.Cl",
   "reaction_energy": 39.9,
   "barrier": 55.4,
   "error": 0.5,
   "type": "loss of hydrogen chloride"
  },
  {
   "product": "C=C(Cl)C=N.S",
   "reaction_energy": 18.4,
   "barrier": 74.2,
   "error": 2.0,
   "type": "loss of hydrogen sulfide"
  },
  {
   "product": "C#N.C[C-]([SH2+])Cl",
   "reaction_energy": 75.3,
   "barrier": 74.4,
   "error": 0.4,
   "type": "loss of hydrogen cyanide"
  }
 ]
}

{
 "reactant": "N#C[C@@H](Br)[C@H]1CN1",
 "reactions_kcal_mol": [
  {
   "product": "[CH2-]/[NH+]=C/C(Br)C#N",
   "reaction_energy": 16.3,
   "barrier": 45.0,
   "error": 0.6,
   "type": "ring opening"
  },
  {
   "product": "C1=NC1.N=C=CBr",
   "reaction_energy": 60.0,
   "barrier": 66.9,
   "error": 0.5
  },
  {
   "product": "C=C(N)C(Br)C#N",
   "reaction_energy": -16.5,
   "barrier": 67.0,
   "error": 0.5
  },
  {
   "product": "N=C1[C@@H](Br)[C@H]2CN12",
   "reaction_energy": 16.7,
   "barrier": 88.9,
   "error": 0.7
  }
 ]
}

{
 "reactant": "C/C=C(\\C)N(O)CB(C)C",
 "reactions_kcal_mol": [
  {
   "product": "C/C=C(C)/N=C/B(C)C.O",
   "reaction_energy": -24.6,
   "barrier": 54.6,
   "error": 0.7,
   "type": "loss of water"
  }
 ]
}

{
 "reactant": "O[C@@H]1N[C@@H](Cl)O1",
 "reactions_kcal_mol": [
  {
   "product": "N=CO.O=CCl",
   "reaction_energy": -7.7,
   "barrier": 27.6,
   "error": 0.4,
   "type": "retro-[2+2] cycloaddition"
  },
  {
   "product": "N=CCl.O=CO",
   "reaction_energy": -12.1,
   "barrier": 44.4,
   "error": 0.4,
   "type": "retro-[2+2] cycloaddition"
  },
  {
   "product": "O=CNC(O)Cl",
   "reaction_energy": -26.0,
   "barrier": 44.6,
   "error": 0.5
  }
 ]
}

{
 "reactant": "C[Si]1(F)CCS1.NC1=C(Cl)OC1",
 "reactions_kcal_mol": [
  {
   "product": "C[Si]1(F)CCS/C(Cl)=C(/N)CO1",
   "reaction_energy": -69.2,
   "barrier": 37.5,
   "error": 0.9
  }
 ]
}

{
 "reactant": "C=C(N/C(N)=C/N)C(N)CC",
 "reactions_kcal_mol": [
  {
   "product": "C=C(NC(=N)CN)C(N)CC",
   "reaction_energy": -9.2,
   "barrier": 66.9,
   "error": 0.9
  }
 ]
}

{
 "reactant": "CCC(Cl)(C(C)=O)C(N)=C=S",
 "reactions_kcal_mol": [
  {
   "product": "CC[C@@]1(Cl)C(=O)C[C@@]1(N)C=S",
   "reaction_energy": -0.4,
   "barrier": 42.8,
   "error": 2.1
  },
  {
   "product": "CC[C@@]1(Cl)C(=C=S)N[C@@]1(C)O",
   "reaction_energy": 13.7,
   "barrier": 52.9,
   "error": 0.8
  },
  {
   "product": "CCC(Cl)(C(=N)C=S)C(C)=O",
   "reaction_energy": -7.4,
   "barrier": 54.5,
   "error": 2.2,
   "type": "[1,3] hydrogen shift"
  },
  {
   "product": "C=C(O)C(Cl)(CC)C(N)=C=S",
   "reaction_energy": 12.1,
   "barrier": 72.2,
   "error": 0.8,
   "type": "[1,3] hydrogen shift"
  },
  {
   "product": "CC[C@@]1(Cl)C(=N)C(=S)O[C@H]1C",
   "reaction_energy": -20.7,
   "barrier": 77.4,
   "error": 0.8
  }
 ]
}

{
 "reactant": "C[C@@H](O)[C@H](C)P(C)CS",
 "reactions_kcal_mol": [
  {
   "product": "C/C=C\\C.CP(O)CS",
   "reaction_energy": 4.1,
   "barrier": 60.3,
   "error": 0.7
  },
  {
   "product": "C=S.CP[C@@H](C)[C@@H](C)O",
   "reaction_energy": 31.2,
   "barrier": 61.5,
   "error": 0.6
  },
  {
   "product": "C/C=C(/C)P(C)CS.O",
   "reaction_energy": 10.9,
   "barrier": 67.4,
   "error": 0.6,
   "type": "loss of water"
  },
  {
   "product": "C=CC(C)P(C)CS.O",
   "reaction_energy": 13.3,
   "barrier": 71.0,
   "error": 0.6,
   "type": "loss of water"
  },
  {
   "product": "CC=O.CCP(C)CS",
   "reaction_energy": 12.7,
   "barrier": 89.8,
   "error": 0.7,
   "type": "loss of acetaldehyde"
  },
  {
   "product": "C.CC(C=O)P(C)CS",
   "reaction_energy": 10.6,
   "barrier": 90.4,
   "error": 0.6,
   "type": "loss of methane"
  }
 ]
}

{
 "reactant": "CCC12NOCC1=CO2",
 "reactions_kcal_mol": [
  {
   "product": "CCC1=C(C=O)CON1",
   "reaction_energy": -41.6,
   "barrier": 3.0,
   "error": 0.6,
   "type": "ring opening"
  }
 ]
}